Reactions found by calculation (gas phase, no zero-point energy; products apart; from a machine-learned potential)

reactant: CC(C)(N[PH:3]C)C(S)[CH:2]=[CH2:1]
product: CC1(C)N[P:3](C)[C@@H:2]([CH3:1])[C@@H]1S
bonds: broken P3–H4; formed C1–H4, C2–P3
barrier: 45.0 ± 2.1 kcal/mol
reaction energy: -27.1 ± 0.7 kcal/mol

reactant: C=C[CH:1](S)[C:2](C)(C)[NH:3]PC
product: C=C[C:1](S)=[C:2](C)C.CP[NH2:3]
bonds: broken C1–H4, C2–N3; formed N3–H4
barrier: 63.9 ± 0.7 kcal/mol
reaction energy: 12.1 ± 0.7 kcal/mol

reactant: CC(C)(N[PH:3]C)C(S)[CH:2]=[CH2:1]
product: CC1(C)N[P:3](C)[CH2:1][CH2:2]C1S
bonds: broken P3–H4; formed C1–P3, C2–H4
barrier: 82.1 ± 1.0 kcal/mol
reaction energy: -25.2 ± 0.7 kcal/mol

reactant: C=C[CH:1](S)[C:2](C)(C)[NH:3]PC
product: C=C[CH2:1]S.CP[N:3]=[C:2](C)C
bonds: broken C1–C2, N3–H4; formed C1–H4
barrier: 94.3 ± 0.7 kcal/mol
reaction energy: 15.7 ± 0.7 kcal/mol